Loss of hydroxide, calculated reaction energy (gas phase, no zero-point energy; products in contact; from a machine-learned potential)

reaction energy in eV
- C=C(C)CN[O-] → C=C(C)C=N.[OH-]: -1.54 ± 0.02
- [O-]NCc1ccco1 → N=Cc1ccco1.[OH-]: -1.81 ± 0.03
- CN[O-] → C=N.[OH-]: -1.53 ± 0.01
- CC(C)(C)CN[O-] → CC(C)(C)C=N.[OH-]: -1.67 ± 0.02
- C=CCN[O-] → C=CC=N.[OH-]: -1.72 ± 0.02
- CC(C)CN[O-] → CC(C)C=N.[OH-]: -1.51 ± 0.02
- CN(C)CN[O-] → CN(C)C=N.[OH-]: -1.91 ± 0.02
- CCCN[O-] → CCC=N.[OH-]: -1.56 ± 0.02
- C=CCCN[O-] → C=CCC=N.[OH-]: -1.64 ± 0.02
- C[Si](C)(C)CN[O-] → C[Si](C)(C)C=N.[OH-]: -1.76 ± 0.02
- CP(C)CN[O-] → CP(C)C=N.[OH-]: -1.62 ± 0.02
- O=C(O)CCN[O-] → N=CCC(=O)O.[OH-]: -1.58 ± 0.02